Reactions found by calculation (gas phase, no zero-point energy; products apart; closed-shell steps only)

C[C:2](CC(=N)[CH2:1]C#[CH:4])=[O:3]>>C[C:2]1([OH:3])CC(=N)[CH:1]=C=[CH:4]1
broken C1-H5; formed C2-C4, O3-H5
barrier 56.1 ± 0.6 kcal/mol   ΔE = +19.3 ± 0.6 kcal/mol

C#CCC(=[NH:1])[CH2:2][C:3](=O)[CH3:4]>>C#CCC([NH2:1])=[CH2:2].O=[C:3]=[CH2:4]
broken C2-C3, C4-H5; formed N1-H5
barrier 71.9 ± 0.6 kcal/mol   ΔE = +31.7 ± 0.6 kcal/mol

C#CCC(=N)CC([CH3:1])=[O:2]>>C#CCC(=N)CC(=[CH2:1])[OH:2]
broken C1-H3; formed O2-H3
barrier 72.6 ± 0.6 kcal/mol   ΔE = +13.3 ± 0.6 kcal/mol

C#CCC(C[C:2](C)=[O:3])=[NH:1]>>C#CCC1=[N:1][C:2](C)([OH:3])C1
broken N1-H4; formed N1-C2, O3-H4
barrier 78.5 ± 0.6 kcal/mol   ΔE = +17.8 ± 0.6 kcal/mol

FC(F)C([CH2:1]Cc1ccccc1)=[NH:2]>>FC(F)/C(=[CH:1]/Cc1ccccc1)[NH2:2]
broken C1-H3; formed N2-H3
barrier 76.0 ± 0.9 kcal/mol   ΔE = +1.6 ± 0.9 kcal/mol

FC(F)[C:1]([CH2:2]Cc1ccccc1)=[NH:3]>>FC(F)[C:1]#[N:3].c1ccc(C[CH3:2])cc1
broken C1-C2, N3-H4; formed C2-H4
barrier 104.7 ± 0.9 kcal/mol   ΔE = +17.5 ± 0.9 kcal/mol

C[Si](C)(C)[C:1]([CH2:2]C(O)=[O:4])=[NH:3]>>C[Si](C)(C)[C:1]#[N:3].OC(=[CH2:2])[OH:4]
broken C1-C2, N3-H5; formed O4-H5
barrier 34.6 ± 0.7 kcal/mol   ΔE = +19.1 ± 0.7 kcal/mol

C[Si](C)(C)C([CH2:1][C:3](=O)[OH:4])=[NH:2]>>C[Si](C)(C)C(=[CH2:1])[NH2:2].O=[C:3]=[O:4]
broken C1-C3, O4-H5; formed N2-H5
barrier 40.5 ± 0.7 kcal/mol   ΔE = -4.3 ± 0.7 kcal/mol

C[Si:1](C)(C(=N)C[C:3](O)=[O:4])[CH3:2]>>C[Si:1]1(C)C(=N)C[C:3](O)([CH3:2])[O:4]1
broken Si1-C2; formed Si1-O4, C2-C3
barrier 70.2 ± 0.7 kcal/mol   ΔE = -14.3 ± 0.7 kcal/mol

C[Si](C)(C)C(C[C:2](O)=[O:3])=[NH:1]>>C[Si](C)(C)C1=[N:1][C:2](O)([OH:3])C1
broken N1-H4; formed N1-C2, O3-H4
barrier 78.0 ± 0.7 kcal/mol   ΔE = +27.9 ± 0.7 kcal/mol

C[Si](C)(C)C(C[C:2](=O)[OH:3])=[NH:1]>>C[Si](C)(C)C1=[N:1][C:2](=O)C1.[OH2:3]
broken N1-H4, C2-O3; formed N1-C2, O3-H4
barrier 79.9 ± 0.7 kcal/mol   ΔE = +33.7 ± 0.7 kcal/mol

FC(F)(F)O[CH2:2][C:1](c1ccncc1)=[NH:3]>>FC(F)(F)O[CH3:2].c1cc([C:1]#[N:3])ccn1
broken C1-C2, N3-H4; formed C2-H4
barrier 105.8 ± 1.0 kcal/mol   ΔE = +8.7 ± 1.0 kcal/mol

FC(F)(F)OC[C:1](=[NH:2])[c:3]1ccncc1>>FC(F)(F)OC[C:1]#[N:2].c1c[cH:3]ccn1
broken C1-C3, N2-H4; formed C3-H4
barrier 108.7 ± 2.2 kcal/mol   ΔE = +15.3 ± 1.0 kcal/mol

N=C(COC(F)(F)F)c1[cH:1]cnc[cH:2]1>>N=C(COC(F)(F)F)C1=[C:1]=CN=C[CH2:2]1
broken C1-H3; formed C2-H3
barrier 122.3 ± 1.0 kcal/mol   ΔE = +70.3 ± 1.0 kcal/mol

CC(=[NH:1])[CH2:2]N>>C/C([NH2:1])=[CH:2]\N
broken C2-H3; formed N1-H3
barrier 66.0 ± 0.4 kcal/mol   ΔE = +4.3 ± 0.3 kcal/mol

NCC([CH3:1])=[NH:2]>>NCC(=[CH2:1])[NH2:2]
broken C1-H3; formed N2-H3
barrier 67.1 ± 0.3 kcal/mol   ΔE = +3.1 ± 0.3 kcal/mol

NC[C:1]([CH3:2])=[NH:3]>>NC[C:1]#[N:3].[CH4:2]
broken C1-C2, N3-H4; formed C2-H4
barrier 101.3 ± 0.4 kcal/mol   ΔE = +6.0 ± 0.4 kcal/mol

CP(C)C[C:1](=[NH:2])[C:3](=O)[NH2:4]>>CP(C)C[C:1]#[N:2].[NH3:4].[O+]#[C-:3]
broken C1-C3, N2-H5, C3-N4; formed N4-H5
barrier 66.3 ± 0.7 kcal/mol   ΔE = +22.0 ± 0.6 kcal/mol

CP(C)C[C:1](=N)[C:2](=O)[NH2:3]>>CP(C)C[CH:1]=N.O=[C:2]=[NH:3]
broken C1-C2, N3-H4; formed C1-H4
barrier 90.0 ± 0.6 kcal/mol   ΔE = +22.0 ± 0.6 kcal/mol

C[P:3](CC(=N)[C:1](N)=[O:2])[CH3:4]>>C[P:3]1CC(=N)[C:1](N)([CH3:4])[O:2]1
broken P3-C4; formed C1-C4, O2-P3
barrier 93.8 ± 0.7 kcal/mol   ΔE = +3.2 ± 0.6 kcal/mol

CP(C)[CH2:2][C:1](C(N)=O)=[NH:3]>>CP(C)[CH3:2].NC(=O)[C:1]#[N:3]
broken C1-C2, N3-H4; formed C2-H4
barrier 103.3 ± 0.6 kcal/mol   ΔE = +18.2 ± 0.6 kcal/mol

CC([CH2:2][C:1](CN)=[NH:3])=[CH2:4]>>CC(=[CH2:2])[CH3:4].NC[C:1]#[N:3]
broken C1-C2, N3-H5; formed C4-H5
barrier 44.4 ± 0.6 kcal/mol   ΔE = +8.1 ± 0.6 kcal/mol

C[C:2](CC(CN)=[NH:1])=[CH2:3]>>C[C:2]1([CH3:3])CC(CN)=[N:1]1
broken N1-H4; formed N1-C2, C3-H4
barrier 87.3 ± 0.6 kcal/mol   ΔE = +4.7 ± 0.6 kcal/mol

C[C:2](CC(CN)=[NH:1])=[CH2:3]>>C[CH:2]1CC(CN)=[N:1][CH2:3]1
broken N1-H4; formed N1-C3, C2-H4
barrier 89.1 ± 0.6 kcal/mol   ΔE = -13.1 ± 0.6 kcal/mol

C[C:4]#C[CH2:2][C:1](c1ccc(F)cc1)=[NH:3]>>C[CH:4]=C=[CH2:2].Fc1ccc([C:1]#[N:3])cc1
broken C1-C2, N3-H5; formed C4-H5
barrier 47.5 ± 0.9 kcal/mol   ΔE = +12.0 ± 0.9 kcal/mol

CC#C[CH2:2][C:1](c1ccc(F)cc1)=[NH:3]>>CC#C[CH3:2].Fc1ccc([C:1]#[N:3])cc1
broken C1-C2, N3-H4; formed C2-H4
barrier 97.7 ± 0.9 kcal/mol   ΔE = +8.0 ± 0.9 kcal/mol

CP(C)C([CH3:1])=[NH:2]>>CP(C)C(=[CH2:1])[NH2:2]
broken C1-H3; formed N2-H3
barrier 65.0 ± 0.4 kcal/mol   ΔE = +3.1 ± 0.4 kcal/mol

CP(C)[C:1]([CH3:2])=[NH:3]>>CP(C)[C:1]#[N:3].[CH4:2]
broken C1-C2, N3-H4; formed C2-H4
barrier 97.1 ± 0.5 kcal/mol   ΔE = -0.1 ± 0.4 kcal/mol

N=[C:1](C#[CH:3])[CH2:2][CH:4]1CCC1>>C1C[C:4](=[CH2:2])C1.N=[C:1]=C=[CH2:3]
broken C1-C2, C4-H5; formed C3-H5
barrier 60.3 ± 0.7 kcal/mol   ΔE = +35.4 ± 0.6 kcal/mol

N=C(CC1CC[CH2:3]1)[C:1]#[CH:2]>>N=C1C[C@H]2CC[C@H:3]2[C:1]1=[CH2:2]
broken C3-H4; formed C1-C3, C2-H4
barrier 83.6 ± 0.6 kcal/mol   ΔE = -33.0 ± 0.6 kcal/mol

Clc1ccc([C:1]([CH2:2]C#[CH:4])=[NH:3])cc1>>C(=[CH2:2])=[CH2:4].Clc1ccc([C:1]#[N:3])cc1
broken C1-C2, N3-H5; formed C4-H5
barrier 45.5 ± 0.8 kcal/mol   ΔE = +8.7 ± 0.8 kcal/mol

C#C[CH2:2][C:1](c1ccc(Cl)cc1)=[NH:3]>>C#C[C@@H:2]1[C@H:1](c2ccc(Cl)cc2)[NH:3]1
broken C2-H4; formed C1-H4, C2-N3
barrier 77.1 ± 2.2 kcal/mol   ΔE = +20.4 ± 0.8 kcal/mol

C#C[CH2:1]C(c1ccc(Cl)cc1)=[NH:2]>>C#C/[CH:1]=C(\c1ccc(Cl)cc1)[NH2:2]
broken C1-H3; formed N2-H3
barrier 82.9 ± 0.9 kcal/mol   ΔE = -0.9 ± 0.8 kcal/mol

N=C(c1ccc(Cl)c[cH:2]1)[CH2:1]C#[CH:3]>>N=C1c2ccc(Cl)c[c:2]2[CH:3]=C=[CH:1]1.[H:4][H:5]
broken C1-H4, C2-H5; formed C2-C3, H4-H5
barrier 93.1 ± 2.2 kcal/mol   ΔE = +45.6 ± 0.8 kcal/mol

O=C[CH2:1]C(C(F)F)=[NH:2]>>O=C/[CH:1]=C(/C(F)F)[NH2:2]
broken C1-H3; formed N2-H3
barrier 57.2 ± 0.6 kcal/mol   ΔE = -9.0 ± 0.6 kcal/mol

O=C[CH2:1]C(C(F)F)=[NH:2]>>O=C/[CH:1]=C(\C(F)F)[NH2:2]
broken C1-H3; formed N2-H3
barrier 57.5 ± 0.6 kcal/mol   ΔE = -3.2 ± 0.6 kcal/mol

N=C(C(F)F)[CH2:1]C=[O:2]>>N=C(C(F)F)/[CH:1]=C/[OH:2]
broken C1-H3; formed O2-H3
barrier 64.8 ± 0.6 kcal/mol   ΔE = +4.6 ± 0.6 kcal/mol

F[CH:2](F)C(C[CH:3]=[O:4])=[NH:1]>>F[C:2](F)=C1C[CH:3]([OH:4])[NH:1]1
broken C2-H5; formed N1-C3, O4-H5
barrier 71.0 ± 0.6 kcal/mol   ΔE = +23.6 ± 0.6 kcal/mol

N=C(C[CH:3]=O)[CH:1](F)[F:2]>>N=C(C[C:3](=O)[F:2])[CH2:1]F
broken C1-F2, C3-H4; formed C1-H4, F2-C3
barrier 93.2 ± 0.6 kcal/mol   ΔE = -11.9 ± 0.6 kcal/mol

O=C[CH2:2][C:1](C(F)F)=[NH:3]>>FC(F)[C:1]#[N:3].O=C[CH3:2]
broken C1-C2, N3-H4; formed C2-H4
barrier 100.7 ± 0.6 kcal/mol   ΔE = +15.4 ± 0.6 kcal/mol